Calculated reactions, lowest barriers found (electronic energies, gas phase; relative to separate molecules; machine-learned potential, ±0.018 eV)

Start: C=P.OOCCl

| product | reaction energy (eV) | barrier (eV) | kind |
|---|---|---|---|
| CPOOCCl | -1.65 | 1.14 | addition |